Loss of hydrogen, calculated (electronic energies, gas phase; products apart, ions in contact; closed-shell steps only; machine-learned potential)

(reaction energy, barrier; kcal/mol)
- CC(C)([OH2+])CN → CC(C)(O)C=[NH2+].[H][H]: 5.8 ± 0.4, 31.1 ± 0.4
- C[SiH2]C/C(C#N)=C(/C)O → CC1=C(C#N)C[SiH](C)O1.[H][H]: -12.8 ± 0.6, 42.8 ± 0.6
- CCSS[SiH2]S → CC[S+]1S[SiH]1[S-].[H][H]: 23.3 ± 0.4, 47.8 ± 0.4
- CC(C)[OH2+] → CC(C)=[OH+].[H][H]: 14.6 ± 0.2, 59.8 ± 0.2
- CC(C)([OH2+])CF → CC(=[OH+])C(C)F.[H][H]: 17.9 ± 0.4, 63.0 ± 0.4
- N=C=C1COCO1 → N#CC1=COCO1.[H][H]: 4.5 ± 0.5, 64.5 ± 0.5
- COC(O)OC → COC(=O)OC.[H][H]: 3.1 ± 0.2, 74.0 ± 0.3
- CC(C)[OH2+] → CC1C[OH+]1.[H][H]: 48.8 ± 0.2, 78.5 ± 0.2
- CC(CS)[SiH2]O → CC(C=S)[SiH2]O.[H][H]: 32.1 ± 0.4, 80.2 ± 0.4
- NC(O)F → NC(=O)F.[H][H]: 7.8 ± 0.3, 81.1 ± 0.3
- CC(CCl)=C1CC1 → C/C(=C/Cl)C1=CC1.[H][H]: 48.6 ± 0.5, 85.4 ± 0.5
- CCC(Cl)(CC)OP → CCC1(Cl)CCPO1.[H][H]: 10.2 ± 0.6, 87.0 ± 0.6